Calculated reaction path (gas phase, electronic energies; ±0.02 eV)

CC(C)(S)C/C(S)=C/O → CC1(C)C[C@@H](S)[C@H](O)S1

21
reactant, positions in Å
C -1.918 0.607 -1.406
C -0.969 -0.158 -0.486
C -1.568 -0.206 0.917
S -0.862 -1.895 -1.064
C 0.385 0.564 -0.519
C 1.527 0.122 0.359
S 2.907 1.241 0.428
C 1.656 -1.044 1.008
O 2.695 -1.398 1.792
H -2.891 0.119 -1.437
H -2.050 1.628 -1.040
H -1.526 0.656 -2.422
H -2.560 -0.656 0.887
H -1.669 0.812 1.297
H -0.953 -0.766 1.615
H -0.262 -1.628 -2.231
H 0.173 1.609 -0.264
H 0.735 0.590 -1.557
H 2.372 2.143 1.265
H 0.916 -1.825 0.939
H 3.318 -0.656 1.796

21
transition state, 2.10 eV above the reactant
C -1.854 0.513 -1.532
C -1.029 -0.112 -0.410
C -1.923 -0.273 0.820
S -0.417 -1.755 -0.941
C 0.182 0.836 -0.094
C 1.461 0.030 -0.010
S 3.044 0.747 -0.436
C 1.497 -0.926 1.057
O 2.568 -1.600 1.356
H -2.731 -0.095 -1.744
H -2.184 1.516 -1.244
H -1.262 0.590 -2.444
H -2.749 -0.944 0.592
H -2.334 0.695 1.117
H -1.386 -0.690 1.672
H 1.175 -0.776 -0.881
H -0.011 1.394 0.825
H 0.302 1.557 -0.902
H 3.175 1.574 0.613
H 0.635 -1.173 1.657
H 3.298 -1.253 0.803

21
product, -0.67 eV relative to the reactant
C -1.595 0.017 -1.407
C -1.048 -0.008 0.018
C -2.148 0.359 1.002
S -0.402 -1.692 0.414
C 0.168 0.912 0.170
C 1.374 0.147 -0.340
S 2.970 0.981 -0.159
C 1.351 -1.211 0.352
O 2.076 -2.198 -0.337
H -2.379 -0.729 -1.526
H -2.019 0.999 -1.624
H -0.820 -0.200 -2.139
H -2.991 -0.327 0.919
H -2.510 1.367 0.791
H -1.780 0.325 2.027
H 1.288 -0.038 -1.412
H 0.316 1.149 1.227
H 0.022 1.850 -0.367
H 2.852 1.226 1.153
H 1.724 -1.111 1.376
H 3.007 -1.963 -0.259

Changing bonds at start, saddle and product (Å; atoms numbered as listed): S4–H16 1.34, 1.87, 2.99; S4–C8 3.37, 2.89, 1.82; C6–H16 3.60, 1.22, 1.09


C=CC(=O)OCO → C=CC(=O)O.C=O (loss of formaldehyde)

13
reactant, positions in Å
C 2.051 -1.373 -0.970
C 1.504 -0.197 -0.667
C 0.109 -0.125 -0.185
O -0.636 -1.070 -0.051
O -0.246 1.137 0.101
C -1.603 1.266 0.564
O -1.793 0.677 1.796
H 1.473 -2.280 -0.869
H 3.070 -1.443 -1.319
H 2.042 0.736 -0.748
H -2.254 0.845 -0.200
H -1.753 2.333 0.672
H -1.784 -0.274 1.650

13
transition state, 1.04 eV above the reactant
C 1.990 -1.460 -0.819
C 1.501 -0.224 -0.717
C 0.182 0.035 -0.116
O -0.517 -0.959 0.289
O -0.197 1.236 -0.035
C -1.840 1.356 0.698
O -1.943 0.432 1.563
H 1.422 -2.305 -0.455
H 2.955 -1.642 -1.264
H 2.035 0.647 -1.068
H -2.323 1.242 -0.276
H -1.748 2.385 1.043
H -1.338 -0.506 0.929

13
product, +0.33 eV relative to the reactant
C 2.026 -1.758 -0.995
C 1.626 -0.492 -1.120
C 0.473 0.072 -0.387
O -0.135 -0.795 0.421
O 0.119 1.225 -0.517
C -2.391 1.691 1.288
O -2.235 0.537 1.622
H 1.511 -2.437 -0.332
H 2.871 -2.129 -1.555
H 2.123 0.207 -1.777
H -1.727 2.157 0.551
H -3.203 2.287 1.722
H -0.882 -0.329 0.854

Bond lengths, start to saddle to product (Å; atoms in order): O5–C6 1.44, 1.80, 3.13; O7–H13 0.96, 1.28, 1.78; O4–H13 2.20, 1.14, 0.98